Isomers, calculated energies in kcal/mol (gas phase, electronic energies; best shapes found; from a machine-learned potential)

CC(C)([OH2+])C(C)(O)C=O < CC(C)(O)C(C)([OH2+])C=O < CC(C)(O)C(C)(O)C=[OH+]
0.0, 2.0 ± 0.4, 2.4 ± 0.4

---

N=CCCC(=S)Cl < C=C(Cl)SC1CN1 < C=C(Cl)S/C=[NH+]/[CH2-]
0.0, 25.1 ± 0.5, 41.3 ± 0.5

---

[NH2+]=CCOc1ccccc1 < C=[NH+]COc1ccccc1 < N/C=C\[O+]=C1\C=CC=CC1 < N=CC[OH+]c1ccccc1
0.0, 10.0 ± 0.7, 19.5 ± 0.7, 39.0 ± 0.7

---

NCCC(=[NH2+])Cc1ccccc1 < N=C(CC[NH3+])Cc1ccccc1 < NCCC1=[NH+]C2CC=CC=C2C1
0.0, 4.1 ± 0.8, 19.7 ± 0.8